Easiest computed reactions found for C1=C(c2cccs2)C1, by partner (gas phase, electronic energies; relative to separate molecules; products in contact; machine-learned potential)

barrier and reaction energy in kcal/mol
water → OC1(c2cccs2)CC1   48.5 ± 0.7   -33.2 ± 0.6
methanethiol → C1=CC(=C2CC2)[S+]=C1.C[S-]   28.1 ± 2.2   25.2 ± 2.2
hydrogen bromide → BrC1(C2=CC2)C=CCS1   27.7 ± 0.6   6.5 ± 0.6
vinyl alcohol → O=CC[C@H]1C[C@@H]1c1cccs1   17.7 ± 0.8   -53.6 ± 0.8